Loss of propene, calculated barrier (electronic energies, gas phase; closed-shell steps only; machine-learned potential, ±0.6 kcal/mol)

(barrier; kcal/mol)
- CPNC#CC(=O)OC(C)C → C=CC.CPNC#CC(=O)O: 51.9
- C=C(C)C(C)(CCl)C(C)C → C=CC.CC(C)=C(C)CCl: 60.6
- C=C(C)[Si](C)(O)OC → C=CC.CO[Si](C)=O: 60.8
- CCCN(C=N)NSC → C=CC.CSN/N=C\N: 66.0
- CC1=CC(Cl)(C(C)C)C1 → C=CC.CC1C=C(Cl)C1: 66.1
- CCCOC(F)CS → C=CC.OC(F)CS: 69.5
- C[BH2-]OC(=[OH+])CC(C)C → C=C(O)[OH+][BH2-]C.C=CC: 70.7
- CCCC(CC)SC(C)C → C=CC.CCCC(S)CC: 72.0
- CC(C)NC1=CC1C → C=CC.CC1C=C1N: 82.1
- CC(C)C(=O)CCl → C=CC.O=CCCl: 83.5